Isomers by computed energy, kcal/mol (gas phase, no zero-point energy; best shapes found; ±0.6 kcal/mol)

| isomer | energy |
|---|---|
| C/C=C(/SC)C(C)NC(C)=N | 0.0 |
| C/C=C(/SC)C(C)/N=C(\C)N | 1.4 |
| C=C(N)NC(C)/C(=C\C)SC | 11.6 |

---

| isomer | energy |
|---|---|
| CNC(=O)/C=C(/C)CF | 0.0 |
| CNC(=O)[C@@H]1C[C@]1(C)F | 6.7 |
| C/N=C(/O)[C@@H]1C[C@]1(C)F | 21.4 |
| COC(=N)[C@@H]1C[C@]1(C)F | 24.2 |
| C=C(F)C/C=C(/O)NC | 25.5 |
| CN/C(O)=C1/CC1(C)F | 41.5 |

---

| isomer | energy |
|---|---|
| N=C(CC1CCC1)C(N)=O | 0.0 |
| NC(=O)[C@@H]1N[C@@H]1C1CCC1 | 18.0 |
| N=C(O)[C@@H]1N[C@@H]1C1CCC1 | 31.9 |
| N/C(O)=C/NC=C1CCC1 | 34.7 |
| N/C(O)=C1\NC1C1CCC1 | 56.2 |

---

| isomer | energy |
|---|---|
| N=C1CCC(=S)O1 | 0.0 |
| CC1=NCC(=S)O1 | 0.1 |
| CC(=N)OC1=CS1 | 62.7 |

---

| isomer | energy |
|---|---|
| C/[O+]=C(\O)CCl | 0.0 |
| C[OH+]C(=O)CCl | 21.1 |
| C=[O+]C(O)CCl | 28.9 |
| CO/C([OH2+])=C/Cl | 45.7 |

---

| isomer | energy |
|---|---|
| O=CNCB(O)O | 0.0 |
| NC(C=O)B(O)O | 13.5 |
| O/C=N/CB(O)O | 13.7 |
| OB(O)[C@@H]1N[C@@H]1O | 32.3 |